Addition, calculated (electronic energies, gas phase; relative to separate molecules; from a machine-learned potential)

(barrier, reaction energy; kJ/mol)
CC/C=C/O.F | CCCC(O)F | 158 ± 2 | -84 ± 2
N=C1CCON1.NC1=CONC1 | NC1(NC2=CCON2)CNOC1 | 161 ± 4 | -47 ± 4
O=C(O)/C=C/O.[SiH4] | OC/C=C(/O)O[SiH3] | 144 ± 2 | -80 ± 2
C=CO.C=[O+][O-] | O/C=C/COO | 35 ± 1 | -218 ± 1
O/C=C/Br.c1c[nH]cn1 | OC(CBr)n1ccnc1 | 196 ± 3 | -101 ± 3
C=P.CC(=O)C/C=C\O | C=C(C/C=C\O)OPC | 123 ± 3 | -79 ± 3